Lowest calculated barriers found (gas phase, electronic energies; relative to separate molecules; products apart, ions in contact; closed-shell steps only; machine-learned potential)

reactant: C=C(S)C(C)(N)CC
product: CCC(C)(N)C(C)=S
barrier: 236 ± 2 kJ/mol
reaction energy: -21 ± 2 kJ/mol

reactant: C=C(S)C(C)(N)CC
product: CC[C@@]1(C)N[C@]1(C)S
barrier: 298 ± 2 kJ/mol
reaction energy: 33 ± 2 kJ/mol

reactant: C=C(S)C(C)(N)CC
product: C=C(S)C(=C)CC.N
barrier: 303 ± 2 kJ/mol
reaction energy: 60 ± 2 kJ/mol

reactant: C=C(S)C(C)(N)CC
product: C#CC(C)(N)CC.S
barrier: 350 ± 3 kJ/mol
reaction energy: 138 ± 2 kJ/mol

reactant: C=C(S)C(C)(N)CC
product: C=C(S)C(C)=N.CC
barrier: 418 ± 2 kJ/mol
reaction energy: 49 ± 2 kJ/mol

reactant: COC/C(O)=C(/C)F
product: C=C(O)C(C)F.C=O
barrier: 222 ± 3 kJ/mol
reaction energy: 35 ± 2 kJ/mol

reactant: COC/C(O)=C(/C)F
product: COCC(=O)C(C)F
barrier: 283 ± 2 kJ/mol
reaction energy: -32 ± 2 kJ/mol

reactant: COC/C(O)=C(/C)F
product: C=C=C(O)COC.F
barrier: 330 ± 2 kJ/mol
reaction energy: 125 ± 2 kJ/mol

reactant: COC/C(O)=C(/C)F
product: C=C(O)C(=C)F.CO
barrier: 352 ± 2 kJ/mol
reaction energy: 60 ± 2 kJ/mol

reactant: COC/C(O)=C(/C)F
product: COC=C=C(C)F.O
barrier: 380 ± 2 kJ/mol
reaction energy: 126 ± 2 kJ/mol

reactant: COC/C(O)=C(/C)F
product: CC(F)C1(O)COC1
barrier: 470 ± 2 kJ/mol
reaction energy: 1 ± 2 kJ/mol

reactant: CC1=C[C@@]2(F)CS[C@@H]1[C@@H]2N
product: C=S.CC1=CC(N)C(F)=C1
barrier: 185 ± 3 kJ/mol
reaction energy: 185 ± 3 kJ/mol

reactant: CC1=C[C@@]2(F)CS[C@@H]1[C@@H]2N
product: CC1=C[C@@H](F)CS[C@@H]1C=N
barrier: 401 ± 3 kJ/mol
reaction energy: 42 ± 3 kJ/mol

reactant: CC1=C[C@@]2(F)CS[C@@H]1[C@@H]2N
product: CC1=C[C@H]2CS[C@@H]1C2=N.F
barrier: 438 ± 3 kJ/mol
reaction energy: 52 ± 3 kJ/mol

reactant: C[Si](C)(C)[C@H]1[C@@H]2[C@H](CCO)[C@@H]21
product: C[Si](C)(C)/C=C/C=C\CCO
barrier: 245 ± 9 kJ/mol
reaction energy: -125 ± 3 kJ/mol

reactant: [SiH3]C1=NCCNC1
product: [SiH2]=C1CNCCN1
barrier: 204 ± 2 kJ/mol
reaction energy: 79 ± 2 kJ/mol

reactant: [SiH3]C1=NCCNC1
product: C=N.C=NC(=C)[SiH3]
barrier: 248 ± 2 kJ/mol
reaction energy: 147 ± 2 kJ/mol

reactant: [SiH3]C1=NCCNC1
product: [SiH3]C1=N[CH-]C[NH2+]C1
barrier: 277 ± 2 kJ/mol
reaction energy: 194 ± 2 kJ/mol

reactant: [SiH3]C1=NCCNC1
product: C=NCC([SiH3])N=C
barrier: 291 ± 2 kJ/mol
reaction energy: 84 ± 2 kJ/mol

reactant: [SiH3]C1=NCCNC1
product: C=NC/C([SiH3])=N\C
barrier: 464 ± 2 kJ/mol
reaction energy: 80 ± 2 kJ/mol

reactant: C[C@@H]1C[C@@H](Br)S[C@H]1C
product: Br.C[C@@H]1C=CS[C@H]1C
barrier: 153 ± 2 kJ/mol
reaction energy: 81 ± 2 kJ/mol

reactant: C[C@@H]1C[C@@H](Br)S[C@H]1C
product: C=C[C@H](C)C[C@H](S)Br
barrier: 301 ± 2 kJ/mol
reaction energy: 94 ± 2 kJ/mol

reactant: C[C@@H]1C[C@@H](Br)S[C@H]1C
product: C/C=C(\C)CC(S)Br
barrier: 330 ± 9 kJ/mol
reaction energy: 86 ± 2 kJ/mol

reactant: C[C@@H]1C[C@@H](Br)S[C@H]1C
product: CC1C=C[SH+]C1C.[Br-]
barrier: 334 ± 2 kJ/mol
reaction energy: 178 ± 3 kJ/mol

reactant: CC(C)[C@@H]1[C@H]2[C@H](C(=O)O)[C@@H]12
product: CC(C)/C=C\C=C\C(=O)O
barrier: 255 ± 9 kJ/mol
reaction energy: -120 ± 2 kJ/mol

reactant: CC(C)[C@@H]1[C@H]2[C@H](C(=O)O)[C@@H]12
product: CC(C)C1=CC(C(=O)O)C1
barrier: 268 ± 2 kJ/mol
reaction energy: -75 ± 2 kJ/mol

reactant: CC(C)[C@@H]1[C@H]2[C@H](C(=O)O)[C@@H]12
product: CC(C)C1C=C1C=C(O)O
barrier: 341 ± 2 kJ/mol
reaction energy: 96 ± 2 kJ/mol

reactant: CNCN(C)C(C)(C)Br
product: CBr.CNCN=C(C)C
barrier: 301 ± 3 kJ/mol
reaction energy: 77 ± 3 kJ/mol

reactant: CNCN(C)C(C)(C)Br
product: C=C(C)[NH+](C)CNC.[Br-]
barrier: 305 ± 3 kJ/mol
reaction energy: 139 ± 3 kJ/mol

reactant: CNCN(C)C(C)(C)Br
product: C=N.CN(C)C(C)(C)Br
barrier: 329 ± 3 kJ/mol
reaction energy: 73 ± 3 kJ/mol

reactant: S[C@@H]1[C@@H]2[C@@H](c3cccs3)[C@H]12
product: S=C[C@@H]1C[C@H]1c1cccs1
barrier: 210 ± 3 kJ/mol
reaction energy: -89 ± 3 kJ/mol

reactant: S[C@@H]1[C@@H]2[C@@H](c3cccs3)[C@H]12
product: S[C@@H]1[C@@H]2C=C3C=C[C@H](S3)[C@H]12
barrier: 381 ± 3 kJ/mol
reaction energy: 186 ± 3 kJ/mol

reactant: S[C@@H]1[C@@H]2[C@@H](c3cccs3)[C@H]12
product: SC1C=C(c2cccs2)C1
barrier: 431 ± 10 kJ/mol
reaction energy: -89 ± 3 kJ/mol

reactant: C/C=C1/SC1N=C=O
product: CC1C(=O)N=CC1=S
barrier: 124 ± 2 kJ/mol
reaction energy: -67 ± 2 kJ/mol

reactant: C/C=C1/SC1N=C=O
product: C=CC(=S)CN=C=O
barrier: 246 ± 9 kJ/mol
reaction energy: -30 ± 2 kJ/mol

reactant: C/C=C1/SC1N=C=O
product: CC(OC#N)C1=CS1
barrier: 262 ± 3 kJ/mol
reaction energy: 208 ± 2 kJ/mol

reactant: C/C=C1/SC1N=C=O
product: CC=C=C(S)N=C=O
barrier: 274 ± 9 kJ/mol
reaction energy: 35 ± 2 kJ/mol

reactant: CC/C=C/CCl.C[C@@H]1O[C@@H]1N=S
product: CCC[C@@H](CCl)S/N=C1/O[C@H]1C
barrier: 64 ± 9 kJ/mol
reaction energy: -155 ± 9 kJ/mol

reactant: CC1=C=NCOC1(F)Cl
product: C/C(C#N)=C(\F)Cl.C=O
barrier: 57 ± 3 kJ/mol
reaction energy: -94 ± 3 kJ/mol

reactant: CC1=C=NCOC1(F)Cl
product: C=NC#CC.O=C(F)Cl
barrier: 106 ± 3 kJ/mol
reaction energy: -18 ± 3 kJ/mol

reactant: CC1=C=NCOC1(F)Cl
product: CC1=C(F)OCN=C1Cl
barrier: 134 ± 3 kJ/mol
reaction energy: -198 ± 3 kJ/mol

reactant: CC1=C=NCOC1(F)Cl
product: CC1=C(Cl)OCN=C1F
barrier: 212 ± 3 kJ/mol
reaction energy: -203 ± 3 kJ/mol